Loss of hydrogen fluoride, calculated (gas phase, no zero-point energy; relative to the pair in contact; products in contact; closed-shell steps only; ±0.02 eV)

(barrier, reaction energy; eV)
CC(=O)OCN.[F-] → C=N.CC(=O)[O-].F: 0.02, -0.70
NCOc1ccccc1.[F-] → C=N.F.[O-]c1ccccc1: 0.07, -0.50
CC(=O)CCN.[F-] → C=C(C)[O-].C=N.F: 1.06, 0.57
NCOC(F)(F)F.[C-]#N → C=N.F.N#CC([O-])(F)F: 2.70, -0.69
NCC(F)F.[Cl-] → F.N/C=C\F.[Cl-]: 2.86, -0.11
C=CC=O.[F-] → C#C.F.[CH-]=O: 3.62, 3.28